Calculated reactions, lowest barriers found (electronic energies, gas phase; reactants and products apart; closed-shell steps only)

# CC[C@@]1(C)C[C@H]1C
* CC/C=C(/C)CC, ΔE = -0.27 ± 0.01 eV   barrier 3.00 ± 0.09 eV
* C=C(C)C(C)CC, ΔE = -0.29 ± 0.01 eV   barrier 3.05 ± 0.09 eV
* C=C(CC)C(C)C, ΔE = -0.25 ± 0.01 eV   barrier 3.39 ± 0.09 eV


# C=C1C/C1=N\C(C)C
* C=C=C(C)N=C(C)C, ΔE = -0.88 ± 0.03 eV   barrier 2.43 ± 0.09 eV
* C=C=C(CC)/N=C\C, ΔE = -0.64 ± 0.02 eV   barrier 3.58 ± 0.03 eV


# CSC(=N)Br
* Br.CSC#N, ΔE = 0.43 ± 0.02 eV   barrier 1.54 ± 0.02 eV  (loss of hydrogen bromide)
* CSBr.[C-]#[NH+], ΔE = 1.31 ± 0.02 eV   barrier 3.45 ± 0.02 eV


# CS/C(C)=C\O.O=C=C1NC1=O
* CSC(C)(C=O)C(=O)C(N)=C=O, ΔE = -2.62 ± 0.04 eV   barrier 0.31 ± 0.04 eV
* CS/C(C)=C\OC(=O)C(N)=C=O, ΔE = -2.67 ± 0.04 eV   barrier 0.56 ± 0.04 eV
* CS[C@@]1(C)C(=O)C(=C=O)N[C@H]1O, ΔE = -2.86 ± 0.04 eV   barrier 0.77 ± 0.04 eV


# CCC1(O)C=C(C)O1
* CC/C(O)=C\C(C)=O, ΔE = -0.99 ± 0.01 eV   barrier 0.64 ± 0.01 eV  (ring opening)
* C#CC.CCC(=O)O, ΔE = 0.06 ± 0.01 eV   barrier 2.62 ± 0.01 eV  (retro-[2+2] cycloaddition)


# CON1CBCC=C1O
* C=O.OC1=NCBCC1, ΔE = -1.36 ± 0.03 eV   barrier 1.20 ± 0.03 eV  (loss of formaldehyde)
* CON1CBCCC1=O, ΔE = -0.78 ± 0.03 eV   barrier 2.09 ± 0.03 eV  ([1,3] hydrogen shift)


# C[C@@H]1C=C([C@@H](C)C=S)NCC1
* C/C(=C\[S-])C1=CC(C)CC[NH2+]1, ΔE = 1.32 ± 0.03 eV   barrier 2.59 ± 0.03 eV  ([1,3] hydrogen shift)
* CC/C(C)=C\C(=N)C(C)C=S, ΔE = 0.51 ± 0.03 eV   barrier 3.94 ± 0.09 eV
* C=N/C(=C\C(C)C)C(C)C=S, ΔE = 0.94 ± 0.03 eV   barrier 4.65 ± 0.03 eV


# CC(C=N)C=O.CN/C=C/N=O
* C/N=C/[C@@H](N=O)[C@H](O)[C@@H](C)C=N, ΔE = -0.25 ± 0.04 eV   barrier 0.93 ± 0.04 eV  (addition)